Computed reactions and barriers (electronic energies, gas phase; products apart; from a machine-learned potential, ±3 kJ/mol)

reactant: C=C(C)[N:1]([NH:2]CC)[O:3]CP
product: C=C(C)/[N:1]=[N:2]\CC.PC[OH:3]
bonds: broken N1-O3, N2-H4; formed O3-H4
barrier: 151 kJ/mol
reaction energy: -32 kJ/mol

reactant: CCNN(OC[PH2:3])[C:2](C)=[CH2:1]
product: CCNN1OC[PH:3][CH2:1][CH:2]1C
bonds: broken P3-H4; formed C1-P3, C2-H4
barrier: 364 kJ/mol
reaction energy: -87 kJ/mol